Loss of carbon monoxide: 12 computed examples (electronic energies, gas phase; products apart, ions in contact; closed-shell steps only)

(reaction energy; kcal/mol)
COC(C)(C)C(C)(C#N)C=O → COC(C)(C)C(C)C#N.[C-]#[O+]: -3.3 ± 0.8
C/[O+]=C/C(N)=O → COC=[NH2+].[C-]#[O+]: -28.3 ± 0.4
CNCC(=O)OC → CNCOC.[C-]#[O+]: 21.5 ± 0.5
CNCCC(C)C(=O)S → CNCCC(C)S.[C-]#[O+]: 11.8 ± 0.6
C=NC1=C(C)C(=O)C1=O → C=CC(=C=O)N=C.[C-]#[O+]: 16.7 ± 0.6
CCC(=C=O)C#CC(O)O → CCC#CC=C(O)O.[C-]#[O+]: -12.3 ± 0.4
C[C@@H]1COC(=O)[C@H]1O → CC(C=O)CO.[C-]#[O+]: 21.8 ± 0.3
O=COC1CCC1 → OC1CCC1.[C-]#[O+]: 12.6 ± 0.3
CC/C(C)=C(\F)SC=O → CCC(C)C(F)=S.[C-]#[O+]: -4.6 ± 0.6
O=C1OCCC1O → O=CCCO.[C-]#[O+]: 20.7 ± 0.3
C[Si](C)(C)C1CCOC1=O → C[Si](C)(C)C1CCO1.[C-]#[O+]: 49.6 ± 0.7
CC/C(C)=C(\F)SC=O → CC/C(C)=C(\F)S.[C-]#[O+]: 3.6 ± 0.6